Calculated reactions (gas phase, electronic energies; closed-shell steps only)

reaction, barrier (kcal/mol)
CO/C(=N/N)[NH2+][BH2-]/C(C)=C(/C)F>>C/C(F)=C(\C)[BH2-]NC#[N+]N.CO  58 ± 1
CO/C(=N/N)[NH2+][BH2-]/C(C)=C(/C)F>>COC1=NN[C@@](C)([C@H](C)F)[BH2-][NH2+]1  72 ± 1
C=NN1COC1O>>C/N=N/COC=O  37 ± 1
C=NN1COC1O>>C=NN=C.O=CO  37 ± 1
C=NN1COC1O>>C=N/N=C/O.C=O  38 ± 1
C=NN1COC1O>>C=NN(C=O)CO  42 ± 1
C/C(Br)=C(\F)C(S)Cl>>C/C(Br)=C(\F)C=S.Cl  40 ± 1
C/C(Br)=C(\F)C(S)Cl>>CC(S)(Br)/C(F)=C\Cl  57 ± 2
C/C(Br)=C(\F)C(S)Cl>>C[C@@H](Br)[C@@]1(F)S[C@@H]1Cl  59 ± 1
C/C(Br)=C(\F)C(S)Cl>>C[C@@H](Br)[C@@]1(F)S[C@H]1Cl  60 ± 1